Calculated start, saddle point and product (gas phase, no zero-point energy; ±0.02 eV)

C1=C2CCCC(N1)O2 → [O-]C1=C[NH+]=CCCC1 (ring opening)

Start (Å)
C -0.9 1.1 -0.9
C 0.2 1.3 -0.1
C 0.2 1.0 1.4
C -0.2 -0.5 1.3
C 0.4 -1.3 0.0
C 0.7 -0.4 -1.2
N -0.6 0.1 -1.8
O 1.3 0.7 -0.7
H -1.9 1.4 -0.7
H 1.1 1.2 1.8
H -0.6 1.5 1.9
H 0.1 -1.1 2.2
H -1.3 -0.6 1.2
H -0.2 -2.2 -0.2
H 1.4 -1.7 0.3
H 1.3 -1.0 -1.9
H -0.4 0.4 -2.8

Saddle point (Å), 1.24 eV above the start
C -0.8 1.2 -0.9
C 0.3 1.3 -0.1
C 0.1 1.0 1.4
C -0.2 -0.5 1.2
C 0.4 -1.2 0.0
C 0.4 -0.7 -1.4
N -0.5 0.2 -1.9
O 1.5 0.9 -0.5
H -1.8 1.2 -0.5
H 1.0 1.2 1.9
H -0.7 1.5 1.8
H 0.1 -1.1 2.1
H -1.3 -0.6 1.2
H -0.1 -2.2 -0.1
H 1.5 -1.4 0.2
H 1.0 -1.2 -2.1
H -0.4 0.4 -2.8

Product (Å), -0.65 eV from the start
C -0.2 1.3 -1.1
C 0.2 1.7 0.2
C 0.5 0.7 1.3
C -0.2 -0.6 1.2
C 0.3 -1.5 0.1
C -0.2 -1.2 -1.3
N -0.4 0.1 -1.7
O 0.3 2.9 0.4
H -0.4 2.1 -1.8
H 1.5 0.5 1.3
H 0.2 1.2 2.2
H -0.1 -1.2 2.1
H -1.3 -0.5 1.1
H 0.0 -2.6 0.2
H 1.4 -1.5 0.1
H -0.5 -1.9 -2.0
H -0.7 0.2 -2.6

Changing bonds at start, saddle and product (Å; atoms numbered as listed): C6–O8 1.42, 2.12, 4.44


C=CCO/C=C/N=C → C=CCC(C=O)N=C ([3,3] sigmatropic shift)

Start (Å)
C 0.4 -0.6 3.1
C -0.6 -0.2 2.4
C -1.2 -1.1 1.3
O -1.3 -0.3 0.1
C -0.2 -0.1 -0.6
C -0.1 0.6 -1.7
N 1.2 0.8 -2.3
C 1.2 1.4 -3.4
H 0.8 0.1 3.9
H 1.0 -1.5 2.9
H -1.1 0.7 2.6
H -0.6 -2.0 1.1
H -2.2 -1.4 1.5
H 0.7 -0.5 -0.1
H -1.0 1.0 -2.2
H 2.2 1.6 -3.9
H 0.3 1.8 -3.9

Saddle point (Å), 1.26 eV above the start
C 0.3 0.2 1.3
C -1.0 -0.1 1.6
C -1.5 -1.3 1.4
O -1.5 -1.3 -0.5
C -0.4 -1.0 -0.9
C 0.1 0.3 -1.0
N 1.4 0.5 -1.4
C 1.7 1.7 -1.7
H 0.7 1.3 1.4
H 1.1 -0.5 1.3
H -1.7 0.7 1.8
H -0.8 -2.2 1.5
H -2.5 -1.6 1.6
H 0.4 -1.8 -1.1
H -0.6 1.1 -0.9
H 2.7 1.9 -2.0
H 1.1 2.5 -1.5

Product (Å), -0.65 eV from the start
C 0.3 0.1 0.9
C -1.0 -0.2 1.6
C -1.3 -1.4 2.2
O -1.6 -1.0 -1.7
C -0.4 -0.9 -1.3
C 0.1 0.3 -0.6
N 1.4 0.6 -1.2
C 1.6 1.8 -1.7
H 0.8 0.9 1.3
H 1.0 -0.8 1.0
H -1.7 0.6 1.6
H -0.5 -2.2 2.2
H -2.2 -1.5 2.7
H 0.3 -1.7 -1.4
H -0.6 1.2 -0.8
H 2.5 2.0 -2.2
H 0.8 2.5 -1.7

Changing bonds at start, saddle and product (Å; atoms numbered as listed): C3–O4 1.43, 1.94, 3.97; C1–C6 4.95, 2.30, 1.54